[1,5] hydrogen shift: 10 computed examples (electronic energies, gas phase; closed-shell steps only)

(barrier; kJ/mol)
C=C1CC(=O)C=C=C1C → CC1=C(C)CC(=O)C#C1: 364 ± 2
C/C(=C\N)C1=CCC1F → C/C(C=N)=C1/CCC1F: 332 ± 3
O=CCC#CC(Cl)=C=S → O=CC=C=C=C(Cl)C=S: 284 ± 3
C=C(OC)/C(C)=C\NC → C/N=C/C(C)=C(\C)OC: 114 ± 3
CC1=C(C)C(F)=C(N)C1 → CC1=C(F)C(=N)CC1C: 344 ± 3
NS/C(O)=N/C=C=O → NSC(=O)/N=C\C=O: 131 ± 2
C/N=C(\CBr)C(C)=S → C=N/C(CBr)=C(\C)S: 269 ± 2
C/C(=C(/Br)C=O)N(P)S → C=C(/C(Br)=C\O)N(P)S: 123 ± 3
C/C=N/C1=C(C)CCO1 → CC/N=C1\OCC=C1C: 347 ± 3
Clc1ccc(C2CC=CCC2)cc1 → ClC1C=CC(=C2CC=CCC2)C=C1: 404 ± 4